Computed reactions, easiest found (electronic energies, gas phase; products apart; machine-learned potential)

Start: NC1=CC12COCS2

| product | barrier (kcal/mol) | reaction energy (kcal/mol) |
|---|---|---|
| N=C1C=C1COCS | 37.7 ± 0.6 | 16.5 ± 0.6 |
| NC1=C2COCSC12 | 40.7 ± 0.6 | 4.4 ± 0.6 |
| C=C1SCOC=C1N | 60.9 ± 0.6 | -33.1 ± 0.6 |
| NC1=CCOCC1=S | 68.8 ± 0.6 | -39.7 ± 0.6 |

* * *

Start: NPC1CN=C(O)C1

| product | barrier (kcal/mol) | reaction energy (kcal/mol) |
|---|---|---|
| NPC1CNC(=O)C1 | 40.8 ± 0.6 | -10.9 ± 0.6 |
| O[C@]12C[C@H](CN1)PN2 | 53.8 ± 0.6 | 6.9 ± 0.6 |
| NP1[C@H]2CN[C@]1(O)C2 | 65.2 ± 0.6 | 15.8 ± 0.6 |
| CC(CN=C=O)PN | 80.8 ± 0.6 | -0.3 ± 0.6 |

* * *

Start: C#C/C(F)=C(/CN)N=O

| product | barrier (kcal/mol) | reaction energy (kcal/mol) |
|---|---|---|
| C#CC1(F)ON=C1CN | 34.3 ± 0.7 | -1.3 ± 0.6 |
| C=C=C(F)/C(=C\N)N=O | 75.8 ± 0.6 | -12.6 ± 0.6 |
| NCC(=C=C=CF)N=O | 78.6 ± 0.7 | 9.8 ± 0.6 |
| C=C=C(F)C1(N=O)CN1 | 86.8 ± 2.1 | 13.7 ± 0.6 |

* * *

Start: CC1=C(C)N2C(=C=N)C12

| product | barrier (kcal/mol) | reaction energy (kcal/mol) |
|---|---|---|
| CC1=CC(=C=N)N=C1C | 20.0 ± 2.2 | -77.2 ± 0.6 |

* * *

Start: CCC(SOS)N(C)Cl

| product | barrier (kcal/mol) | reaction energy (kcal/mol) |
|---|---|---|
| CC/C(=N/C)SOS.Cl | 53.9 ± 2.1 | -14.9 ± 0.7 |
| C=NC(CC)SOS.Cl | 54.2 ± 2.1 | -8.0 ± 0.6 |
| CC/C(=N\C)SOS.Cl | 56.9 ± 2.1 | -14.9 ± 0.6 |
| CCN(C)C(Cl)SOS | 69.4 ± 0.6 | -18.2 ± 0.6 |

* * *

Start: O=C1NC2CC=C=CN12

| product | barrier (kcal/mol) | reaction energy (kcal/mol) |
|---|---|---|
| C#C/C=N/C(=O)NC=C | 38.3 ± 0.7 | -13.1 ± 0.6 |
| C1=CCC=NC=1.N=C=O | 43.6 ± 0.6 | 15.5 ± 0.7 |
| N=CCC=C=CN=C=O | 46.9 ± 0.6 | -14.3 ± 0.7 |
| OC1=NC2CC=C=CN12 | 71.1 ± 0.6 | 19.2 ± 0.6 |
| O=C=NC1CC=C=CN1 | 83.5 ± 0.7 | -2.4 ± 0.7 |